Calculated reactions, lowest barriers found (electronic energies, gas phase; relative to separate molecules; products apart, ions in contact; closed-shell steps only)

From C=CC(NC)SS

| product | barrier (kcal/mol) | reaction energy (kcal/mol) |
|---|---|---|
| C=CC(NC)[SH]=S | 39.8 ± 0.5 | 18.3 ± 0.5 |
| C=NC(CC)SS | 74.5 ± 0.5 | -4.8 ± 0.5 |

From C=Nc1cnoc1.CC1=NOCN1

| product | barrier (kcal/mol) | reaction energy (kcal/mol) |
|---|---|---|
| C[C@@]12NCON1CN=C1C=NO[C@H]12 | 24.8 ± 0.9 | -9.7 ± 0.9 |

From CC[C@@H](C)[C@H](C)B[SiH3]

| product | barrier (kcal/mol) | reaction energy (kcal/mol) |
|---|---|---|
| B[C@@](C)([SiH3])[C@H](C)CC | 25.8 ± 0.6 | -4.2 ± 0.6 |
| CB[C@H]([SiH3])[C@H](C)CC | 29.7 ± 0.6 | -19.4 ± 0.6 |
| CC[C@@H](C)B[C@H](C)[SiH3] | 32.5 ± 0.6 | -15.6 ± 0.6 |
| CCC(C)CB(C)[SiH3] | 39.1 ± 0.6 | -13.1 ± 0.6 |

From C/C=[NH+]/COC

| product | barrier (kcal/mol) | reaction energy (kcal/mol) |
|---|---|---|
| C=O.C=[NH+]CC | 32.6 ± 0.4 | 8.7 ± 0.4 |
| C/C=N/C[OH+]C | 36.7 ± 0.4 | 27.0 ± 0.4 |
| C=C[NH+]=C.CO | 48.4 ± 0.4 | 18.9 ± 0.4 |
| C.C1=[NH+]COC1 | 80.9 ± 0.4 | 11.1 ± 0.4 |
| CC1COC[NH2+]1 | 84.9 ± 0.5 | -8.7 ± 0.4 |

From C=C=CCN=C=CC(C)(C)O

| product | barrier (kcal/mol) | reaction energy (kcal/mol) |
|---|---|---|
| C=CC(=C)C(C#N)C(C)(C)O | 21.2 ± 0.8 | -43.2 ± 0.8 |
| C=C=C=C.CC(C)(O)CC#N | 43.9 ± 0.9 | -0.7 ± 0.8 |
| C=C=CCN=C=C.CC(C)=O | 64.2 ± 0.8 | 11.1 ± 0.8 |
| C=C/C=C/N=C=CC(C)(C)O | 65.9 ± 0.8 | -18.0 ± 0.8 |
| C.C=C=CCN=C=CC(C)=O | 90.7 ± 0.8 | 3.2 ± 0.8 |

From NC=C1CC1.OC1=CN1CBr

| product | barrier (kcal/mol) | reaction energy (kcal/mol) |
|---|---|---|
| N[C@@H]1[C@H](/C(O)=N/CBr)C12CC2 | -2.9 ± 0.8 | -88.4 ± 0.8 |

From C[SiH2]N(C)OC(C)N(C)C

| product | barrier (kcal/mol) | reaction energy (kcal/mol) |
|---|---|---|
| CC(O[SiH2]N(C)C)N(C)C | 44.8 ± 0.7 | -60.0 ± 0.7 |
| C=CN(C)C.C[SiH2]N(C)O | 47.1 ± 0.7 | 18.8 ± 0.7 |
| C=N[SiH2]C.CC(O)N(C)C | 58.6 ± 0.8 | -16.2 ± 0.7 |
| CC(C[SiH2]N(C)O)N(C)C | 69.1 ± 0.7 | 3.9 ± 0.7 |
| C.C[C@@H]1ON(C)[Si@@H](C)N1C | 79.9 ± 0.7 | -20.2 ± 0.7 |
| C.C/N=C(\C)ON(C)[SiH2]C | 88.2 ± 2.1 | 3.0 ± 0.7 |

From NC1=CSCC(O)=C1Cl

| product | barrier (kcal/mol) | reaction energy (kcal/mol) |
|---|---|---|
| C=C(O)/C(Cl)=C(/N)C=S | 33.4 ± 0.6 | 14.9 ± 0.6 |
| NC1=C(Cl)C(O)=CSC1 | 45.1 ± 0.6 | -0.2 ± 0.6 |
| N=C1CSCC(O)=C1Cl | 64.4 ± 0.6 | -4.1 ± 0.6 |
| NC1=C(Cl)C(=O)CSC1 | 68.5 ± 0.7 | -12.0 ± 0.6 |
| NC1=C(Cl)C(O)C=[S+][CH-]1 | 79.5 ± 0.7 | 25.1 ± 0.6 |
| C=C(O)C(Cl)C(=N)C=S | 82.0 ± 0.7 | 25.2 ± 0.6 |
| C[s+]1cc(N)c(Cl)c1[O-] | 94.0 ± 0.6 | 17.8 ± 0.6 |

From C/C(=C\S)CS.N=c1cc[nH]s1

| product | barrier (kcal/mol) | reaction energy (kcal/mol) |
|---|---|---|
| C/C(=C/S)[C@@H](S)[C@@]1(N)C=CNS1 | 32.5 ± 0.8 | -8.9 ± 0.8 |
| C[C@@](C=S)(CS)N[C@H]1C=CNS1 | 35.9 ± 0.9 | 0.0 ± 0.8 |
| C/C(=C/S)[C@@H](S)[C@@H]1CC(=N)SN1 | 37.0 ± 0.9 | -15.7 ± 0.8 |
| CC(CS)(CS)/N=c1/cc[nH]s1 | 45.3 ± 0.8 | -16.9 ± 0.8 |
| C=C(CS)[C@@H](S)[C@@H]1CC(=N)SN1 | 45.8 ± 0.8 | -13.3 ± 0.8 |

From CC(C)(O)/N=C/C1CN1

| product | barrier (kcal/mol) | reaction energy (kcal/mol) |
|---|---|---|
| C=[NH+][CH-]/C=N/C(C)(C)O | 43.1 ± 0.7 | 10.8 ± 0.6 |
| CC(C)(O)/N=C/CC=N | 56.9 ± 2.1 | -13.4 ± 0.6 |
| CC(C)(O)N/C=C\C=N | 57.9 ± 2.1 | -21.0 ± 0.6 |
| C/N=C/C=N/C(C)(C)O | 67.6 ± 0.6 | -12.5 ± 0.6 |
| C=C(C)O.N=CC1CN1 | 72.7 ± 0.6 | 23.4 ± 0.6 |
| CC(C)(O)N/C=C1\CN1 | 72.9 ± 0.6 | 16.9 ± 0.6 |
| CC(C)=O.N=CC1CN1 | 75.3 ± 0.6 | 12.4 ± 0.6 |
| C.CC(=O)/N=C/C1CN1 | 83.8 ± 0.7 | 4.7 ± 0.6 |

From CC1(N2COCC2=O)CC1

| product | barrier (kcal/mol) | reaction energy (kcal/mol) |
|---|---|---|
| C=C(C)COC1=NCOC1 | 67.6 ± 0.7 | 8.7 ± 0.7 |
| C=CC(C)N1COCC1=O | 68.3 ± 0.7 | -3.9 ± 0.7 |
| C/C1=N/COCC(=O)CC1 | 73.3 ± 0.7 | 0.4 ± 0.7 |
| C=C1CC1.O=C1COCN1 | 90.6 ± 0.7 | 35.4 ± 0.7 |

From B[C@@H]1O[C@H]1C.S=C1CN=CS1

| product | barrier (kcal/mol) | reaction energy (kcal/mol) |
|---|---|---|
| C=CC(O)[BH2-][S+]1C=NCC1=S | 59.5 ± 0.8 | -15.1 ± 0.8 |